Calculated relative energies of isomers, kJ/mol (gas phase, no zero-point energy; best shapes found)

isomer,energy
CC(=O)N1[C@@H](N=O)CC[C@@]1(C)O,0
CC(=O)CCC(N=O)NC(C)=O,10 ± 4
CC(=O)C[C@@H]1[C@@H](NC(C)=O)N1O,59 ± 4
CC(=O)NC(C/C=C(\C)O)N=O,68 ± 4
C=C(O)NC(CCC(C)=O)N=O,131 ± 4
CC(=O)CCC(/N=C(/C)[O-])[NH+]=O,170 ± 4

isomer,energy
NB1CCO1,0
C=COBN,18 ± 2
NBCC=O,80 ± 2
NB/C=C\O,99 ± 2
NC1CBO1,138 ± 2

isomer,energy
C/C(=N/O)c1ccc(F)cc1,0
C/C=N/Oc1ccc(F)cc1,39 ± 3
CC(N=O)c1ccc(F)cc1,72 ± 3
CC1=NO[C@@H]2C=C(F)C=C[C@H]12,87 ± 3
O=N[C@@H]1C[C@]12C=C[C@H](F)C=C2,234 ± 3
CC(N=O)C1=CCC(F)=C=C1,386 ± 3

isomer,energy
C1=CSC=NC1,0
C=C=CNC=S,95 ± 2
C#CCNC=S,105 ± 2
C=C=CSC=N,126 ± 2
S=C/C=C1/CN1,156 ± 2
C=C1CN1C=S,165 ± 2
C1=CNCSC=1,170 ± 2
N=CSC1=CC1,204 ± 2
C1=C2CNC2S1,238 ± 2